Isomers, calculated energies in kcal/mol (gas phase, electronic energies; best shapes found; from a machine-learned potential, ±0.4 kcal/mol)

C=C[SiH2]CN < CC1NC[SiH2]1 < CC1[NH2+]C[SiH-]1 < C/C=[NH+]\C[SiH2-]
0.0, 8.5, 37.0, 44.4

CCC(C)(CC)[Si](C)(O)F < CCC(C)(F)C[Si](C)(C)O < CC[C@](C)(F)[Si@](C)(O)CC
0.0, 35.7, 47.0